Calculated reactions, lowest barriers found (gas phase, no zero-point energy; reactants and products apart; machine-learned potential)

**O=C=CC=O.O=[O+][O-]**
- O=CC1OOOC1=O: activation energy 0.43 ± 0.02 eV, energy change -2.51 ± 0.01 eV
- O=C=CC(=O)OOO: activation energy 0.65 ± 0.09 eV, energy change -2.71 ± 0.01 eV

**C=C=O.O=[O+][O-]**
- O=C1COOO1: activation energy 0.42 ± 0.01 eV, energy change -2.90 ± 0.01 eV

**C=C=O.O=COO**
- C=O.O=CO.[C-]#[O+]: activation energy 0.78 ± 0.01 eV, energy change -2.67 ± 0.01 eV
- CC(=O)OOC=O: activation energy 1.09 ± 0.01 eV, energy change -1.51 ± 0.01 eV
- O=C1CC(OO)O1: activation energy 1.31 ± 0.01 eV, energy change -0.74 ± 0.01 eV
- O=CCC(=O)OO: activation energy 1.55 ± 0.01 eV, energy change -1.07 ± 0.01 eV
- C#COC(O)OO: activation energy 2.23 ± 0.02 eV, energy change 1.45 ± 0.01 eV

**O=C=CF.Oc1ccccc1**
- O=C1[C@H](F)[C@H]2C=CC(O)=C[C@@H]12: activation energy 1.16 ± 0.04 eV, energy change -0.39 ± 0.04 eV
- O[C@@]12C=C[C@@H](C=C1)O/C2=C/F: activation energy 1.42 ± 0.04 eV, energy change 0.51 ± 0.04 eV
- O=C1[C@@H]2C=C[C@@](O)(C=C2)[C@H]1F: activation energy 1.56 ± 0.04 eV, energy change -0.72 ± 0.03 eV
- O=C1[C@H]2C=C[C@H](C=C2O)[C@@H]1F: activation energy 1.72 ± 0.04 eV, energy change -0.79 ± 0.03 eV
- OC1=CC=CC(OC#CF)C1: activation energy 2.91 ± 0.04 eV, energy change 2.21 ± 0.03 eV

**C=C=O.Oc1ccccc1**
- CC(=O)Oc1ccccc1: activation energy 1.55 ± 0.02 eV, energy change -1.49 ± 0.02 eV
- O=C1C[C@@H]2C=C[C@@]1(O)C=C2: activation energy 1.86 ± 0.02 eV, energy change -0.15 ± 0.02 eV
- C=C1O[C@H]2C=C[C@@H]1C=C2O: activation energy 1.90 ± 0.02 eV, energy change 1.01 ± 0.02 eV
- O=C1C[C@@]2(O)C=C[C@@H]1C=C2: activation energy 1.95 ± 0.02 eV, energy change 0.00 ± 0.02 eV
- C#COC1C=CC(O)=CC1: activation energy 3.03 ± 0.02 eV, energy change 2.23 ± 0.02 eV
- CC(=O)C1C=CC=C=C1O: activation energy 3.46 ± 0.02 eV, energy change 1.92 ± 0.02 eV

**O=C=CC=O.Oc1ccccc1**
- O=C1C=CO[C@]2(O)C=CC=C[C@H]12: activation energy 1.15 ± 0.02 eV, energy change -0.03 ± 0.02 eV
- O=CCC(=O)C1C=CC=CC1=O: activation energy 1.33 ± 0.02 eV, energy change -0.11 ± 0.02 eV
- O=C[C@H]1C(=O)[C@@]2(O)C=C[C@@H]1C=C2: activation energy 1.80 ± 0.02 eV, energy change 0.06 ± 0.02 eV
- O=C[C@H]1C(=O)[C@@H]2C=C[C@H]1C=C2O: activation energy 1.88 ± 0.02 eV, energy change 0.08 ± 0.02 eV
- O=C[C@H]1C(=O)[C@H]2C=C[C@@H]1C(O)=C2: activation energy 1.95 ± 0.02 eV, energy change 0.04 ± 0.02 eV
- O=C[C@H]1C(=O)[C@@H]2C=C[C@H]1C(O)=C2: activation energy 1.96 ± 0.02 eV, energy change 0.01 ± 0.02 eV

**C=CC=C=O.Oc1ccccc1**
- C[C@H](C=C=O)[C@@H]1C=CC=CC1=O: activation energy 1.21 ± 0.02 eV, energy change -0.14 ± 0.02 eV
- O=C1C=CC[C@H]2C=C(O)C=C[C@@H]12: activation energy 1.60 ± 0.02 eV, energy change -0.71 ± 0.02 eV
- O=C1C=CC[C@H]2C=CC=C(O)[C@@H]12: activation energy 1.62 ± 0.02 eV, energy change -0.73 ± 0.02 eV
- O=C1C=CC[C@H]2C=CC=C[C@@]12O: activation energy 1.74 ± 0.02 eV, energy change -0.64 ± 0.02 eV
- O=C=CCCC1C=CC=CC1=O: activation energy 1.75 ± 0.02 eV, energy change -0.11 ± 0.02 eV

**O=C=C[SiH3].Oc1ccccc1**
- O=C1C=CC=CC1C(=O)C[SiH3]: activation energy 1.43 ± 0.03 eV, energy change -0.06 ± 0.03 eV
- O=C1[C@H]2C=C[C@H](C(O)=C2)[C@@H]1[SiH3]: activation energy 2.10 ± 0.04 eV, energy change 0.21 ± 0.03 eV
- O=C[C@H]([SiH3])[C@H]1C=CC=CC1=O: activation energy 2.68 ± 0.03 eV, energy change 0.24 ± 0.03 eV